Computed activation energies (electronic energies, gas phase; closed-shell steps only)

Reactant: NC(N)=C(CF)C1(N)CCC1
Product: C=C(C(=N)N)C1(N)CCC1.F
Barrier: 0.99 ± 0.03 eV

Reactant: NC(N)=C(CF)C1(N)CCC1
Product: N=C(N)C(CF)C1(N)CCC1
Barrier: 2.59 ± 0.03 eV

Reactant: CC1=C(C)C(F)OCC1
Product: CC1=CCOC=C1C.F
Barrier: 2.34 ± 0.03 eV

Reactant: CC1=C(C)C(F)OCC1
Product: C[C@]1(F)[C@H]2OCC[C@]21C
Barrier: 2.83 ± 0.09 eV

Reactant: CC1=C(C)C(F)OCC1
Product: C=C/C(C)=C(/C)C(O)F
Barrier: 3.31 ± 0.03 eV

Reactant: CC1=C(C)C(F)OCC1
Product: C/C(=C/F)C(C)CC=O
Barrier: 3.71 ± 0.03 eV

Reactant: CC1=C(C)C(F)OCC1
Product: CC1=C(C)[C@@H](F)O[C@@H]1C
Barrier: 4.15 ± 0.03 eV

Reactant: CC1=C(C)C(F)OCC1
Product: CC1=C(C(C)F)OCC1
Barrier: 5.84 ± 0.03 eV

Reactant: CNC1=C(C)NC(Br)=CC1
Product: CNC1=C(C)[NH+]=C=CC1.[Br-]
Barrier: 2.43 ± 0.03 eV

Reactant: CNC1=C(C)NC(Br)=CC1
Product: CN1[C@@H]2CC=C(Br)N[C@@]21C
Barrier: 3.15 ± 0.03 eV

Reactant: CNC1=C(C)NC(Br)=CC1
Product: CNC1(C(C)=N)CC=C1Br
Barrier: 3.46 ± 0.09 eV

Reactant: CNC1=C(C)NC(Br)=CC1
Product: C=CC(=N)Br.CC#CNC
Barrier: 3.53 ± 0.03 eV

Reactant: CC(C)=C(O)C(C)(C)C
Product: CC(C)C(=O)C(C)(C)C
Barrier: 2.46 ± 0.02 eV

Reactant: CC(C)=C(O)C(C)(C)C
Product: C[C@@H]1C[C@@]1(O)C(C)(C)C
Barrier: 3.20 ± 0.02 eV

Reactant: CC(C)=C(O)C(C)(C)C
Product: C.C=C=C(O)C(C)(C)C
Barrier: 4.50 ± 0.09 eV